Calculated reactions, lowest barriers found (gas phase, electronic energies; relative to separate molecules; machine-learned potential, ±0.6 kcal/mol)

From C#CC/C=C/C=C.[SiH4]
* C#CCC/C=C\C[SiH3], activation energy 33.2 kcal/mol   ΔE -27.6 kcal/mol  (addition)
* C#CCC([SiH3])/C=C\C, activation energy 33.3 kcal/mol   ΔE -26.3 kcal/mol  (addition)
* C=C/C=C/C/C=C\[SiH3], activation energy 50.9 kcal/mol   ΔE -41.7 kcal/mol  (addition)
* C=C/C=C/CC(=C)[SiH3], activation energy 51.5 kcal/mol   ΔE -42.4 kcal/mol  (addition)
* C#CCC/C=C/C[SiH3], activation energy 53.1 kcal/mol   ΔE -28.1 kcal/mol  (addition)
* C#CCC([SiH3])/C=C/C, activation energy 54.2 kcal/mol   ΔE -27.1 kcal/mol  (addition)
* C#CCC([SiH3])CC=C, activation energy 55.4 kcal/mol   ΔE -23.8 kcal/mol  (addition)

From C=C/C=C\C(F)F.[SiH4]
* C/C=C\C([SiH3])C(F)F, activation energy 36.4 kcal/mol   ΔE -29.9 kcal/mol  (addition)
* FC(F)C/C=C/C[SiH3], activation energy 53.2 kcal/mol   ΔE -31.9 kcal/mol  (addition)
* C/C=C/C([SiH3])C(F)F, activation energy 53.5 kcal/mol   ΔE -30.9 kcal/mol  (addition)